Reactions found by calculation (electronic energies, gas phase; reactants and products apart; closed-shell steps only; from a machine-learned potential)

reactant: C=C[C:1]1=[N:2]CCCC1(C)[CH3:3]
product: C=C[C@@:1]12[C@@](C)(CCC[NH:2]1)[CH2:3]2
bonds: broken C3–H4; formed C1–C3, N2–H4
reaction energy: +66 ± 3 kJ/mol
barrier: 364 ± 9 kJ/mol

reactant: C=C[C:1]1=N[CH2:2][CH2:3][CH2:4]C1(C)C
product: C=C[CH:1](N=[CH2:2])C(C)(C)[CH:4]=[CH2:3]
bonds: broken C2–C3, C4–H5; formed C1–H5
reaction energy: +111 ± 3 kJ/mol
barrier: 399 ± 3 kJ/mol

reactant: CC1([CH3:3])CCCN=C1[CH:2]=[CH2:1]
product: CC12CCCN=C1[CH2:2][CH2:1][CH2:3]2
bonds: broken C3–H4; formed C1–C3, C2–H4
reaction energy: -69 ± 3 kJ/mol
barrier: 438 ± 3 kJ/mol

---

reactant: NC[N:1]1[C:2](=O)[CH:3]1F
product: NC/[N:1]=[CH:3]/F.[O+]#[C-:2]
bonds: broken N1–C2, C2–C3
reaction energy: -76 ± 2 kJ/mol
barrier: 138 ± 2 kJ/mol

reactant: N[CH2:1][N:2]1C(=O)[CH:3]1F
product: N/[CH:1]=[N:2]/C(=O)[CH2:3]F
bonds: broken C1–H4, N2–C3; formed C3–H4
reaction energy: -162 ± 2 kJ/mol
barrier: 176 ± 2 kJ/mol

reactant: NC[N:1]1[C:2](=O)[CH:3]1F
product: NC/[N:1]=[C:3](\F)[CH:2]=O
bonds: broken N1–C2, C3–H4; formed C2–H4
reaction energy: -84 ± 2 kJ/mol
barrier: 244 ± 2 kJ/mol

---

reactant: BrCCO[NH2:1].CC/[N:4]=[CH:3]/C[BH2:2]
product: CC[NH+:4]1[BH2-:2]C[CH:3]1[NH:1]OCCBr
bonds: broken N1–H5; formed N1–C3, H5–N4, B2–N4
reaction energy: -143 ± 3 kJ/mol
barrier: 204 ± 3 kJ/mol